Ring closure (ring of 4): 10 computed examples (gas phase, no zero-point energy; closed-shell steps only; machine-learned potential)

(reaction energy; kJ/mol)
C=CC(=C)C#CN | NC#CC1=CCC1 | 36 ± 2
C=C(C(C)=N)[SiH](C)O | CC1=C([SiH](C)O)CN1 | 81 ± 2
O=NC1=C[SiH2]C=C1 | C1=CC2=NOC2[SiH2]1 | 49 ± 9
C=C(ONC)C(=C)C(C)=O | CNOC1=C(C(C)=O)CC1 | 8 ± 3
C#CC(C)(N)C#N | CC1(C#N)[C-]=C[NH2+]1 | 228 ± 2
C/C=N/C(=C=CF)C(C)[SiH3] | C[C@@H]([SiH3])C1=N[C@H](C)/C1=C\F | -48 ± 3
C=C(/N=C\F)C(C)S | C[C@@H](S)C1=N[C@@H](F)C1 | 17 ± 2
CCC(=S)/N=N/C | CCC1=NN(C)S1 | 16 ± 2
C=C(C#CCCC)C=O | CCCC1=C=C(C=O)C1 | 271 ± 9
C=C(N)/N=C/CO | NC1=NC(CO)C1 | -10 ± 2